Computed reactions and their energies (gas phase, no zero-point energy; ±0.6 kcal/mol)

reactant: C[C@@H]1C[C@](C)([SH:1])[C:2]1=[S:3]
product: C[C@@H]1C[C@]2(C)[S:1][C@:2]12[SH:3]
bonds: broken S1–H4; formed S1–C2, S3–H4
reaction energy: +2.5 kcal/mol

reactant: C[C@@H]1C[C@:1](C)([SH:2])[C:3]1=S
product: CC(C[C:1](C)=[S:2])[CH:3]=S
bonds: broken C1–C3, S2–H4; formed C3–H4
reaction energy: -0.5 kcal/mol

reactant: C[C@]1(S)C[C@@H:1](C)C1=[S:2]
product: CC1(S)C[C:1](C)=C1[SH:2]
bonds: broken C1–H3; formed S2–H3
reaction energy: +2.2 kcal/mol